Loss of formaldehyde: 19 computed examples (gas phase, electronic energies; products apart; closed-shell steps only; from a machine-learned potential)

reaction energy in kcal/mol
CC(C)C(F)NCO>>C=O.CC(C)C(N)F  18.6 ± 0.6
COC1(O)C=C(C)OC1>>C=O.CC1C=C(O)CO1  21.4 ± 0.4
C=NN(C)C(=O)/C=N/CO>>C=NN(C)C(=O)C=N.C=O  13.6 ± 0.7
C=CN(CC(C)O)OC>>C/C=N/CC(C)O.C=O  -25.9 ± 0.6
COC(N)C1=C(C)NO1>>C=O.CC1NO/C1=C/N  14.4 ± 0.6
C[SiH2][C@](O)(OCO)[C@@H](N)S>>C=O.C[SiH2]C(O)(O)C(N)S  12.1 ± 0.7
CC(=O)CC(Br)CO>>C=O.CC(=O)CCBr  21.1 ± 0.6
C/C=N/C(=C\NC)CO>>C/C=N/C=C\NC.C=O  21.1 ± 0.6
COC(O)(C#N)C(C)C>>C=O.CC(C)C(O)=C=N  45.5 ± 0.6
N#Cc1ccc(C(Br)CO)cc1>>C=O.N#Cc1ccc(CBr)cc1  20.5 ± 0.8
OCC(Cl)Br>>C=O.ClCBr  22.7 ± 0.4
C/C=C(/C=C/S)CO>>C/C=C/C=C/S.C=O  18.2 ± 0.6
CC1(CCO)CC(=N)C1=S>>C=O.CC1(C)CC(=N)C1=S  16.8 ± 0.7
OCC(Br)B(O)O>>C=O.OB(O)CBr  22.0 ± 0.5
OCC([SiH3])Br>>C=O.[SiH3]CBr  20.4 ± 0.3
OCC1C=C(Cl)CC1>>C=O.ClC1=CCCC1  20.8 ± 0.6
OCC(Br)OC(F)(F)F>>C=O.FC(F)(F)OCBr  23.1 ± 0.6
CN(CC(C)(N)C=S)OCO>>C=O.CN(O)CC(C)(N)C=S  19.7 ± 0.8
O=C1C=NCC(CO)C1>>C=O.O=C1C=NCCC1  19.9 ± 0.6